Calculated reaction path (electronic energies, gas phase; machine-learned potential, ±2 kJ/mol)

CC(Cl)(C#CC#N)CF → CC(=C=C(Cl)C#N)CF ([1,3] shift of a group)

Reactant (Å):
C 0.98 -0.36 1.34
C -0.14 0.28 0.54
Cl -0.42 1.95 1.16
C 0.21 0.38 -0.87
C 0.49 0.41 -2.05
C 0.81 0.45 -3.38
N 1.08 0.49 -4.51
C -1.44 -0.50 0.66
F -1.77 -0.67 1.98
H 1.15 -1.37 0.98
H 0.70 -0.40 2.39
H 1.90 0.22 1.23
H -2.25 0.02 0.16
H -1.29 -1.49 0.21

Transition state (Å), 242 kJ/mol above it:
C 1.03 -0.55 1.33
C -0.01 -0.42 0.27
Cl -0.20 1.96 0.04
C 0.35 -0.49 -1.09
C 0.39 0.60 -1.73
C 0.60 1.39 -2.85
N 0.78 2.05 -3.79
C -1.43 -0.77 0.60
F -1.72 -0.45 1.90
H 1.21 -1.62 1.48
H 0.67 -0.12 2.26
H 1.96 -0.08 1.01
H -2.11 -0.24 -0.07
H -1.53 -1.85 0.47

Product (Å), at +9 kJ/mol:
C 1.08 -0.88 1.23
C -0.06 -0.34 0.42
Cl -0.07 3.33 -0.74
C 0.06 0.68 -0.39
C 0.18 1.68 -1.23
C 0.52 1.48 -2.60
N 0.79 1.31 -3.72
C -1.38 -1.04 0.53
F -1.74 -1.14 1.86
H 1.23 -1.94 1.00
H 0.83 -0.82 2.29
H 2.00 -0.34 1.04
H -2.16 -0.51 -0.01
H -1.29 -2.06 0.14

Bond lengths, start to saddle to product (Å; atoms in order): C2–Cl3 1.80, 2.40, 3.85; Cl3–C5 3.67, 2.31, 1.74


CC1=N[C]OCO1 → C=O.CC#N.[C-]#[O+]

Reactant (Å):
C -0.98 0.79 -1.41
C -0.40 0.17 -0.19
N -1.10 -0.42 0.73
C -0.53 -0.45 2.01
O 0.79 -0.57 2.03
C 1.45 -0.66 0.77
O 0.94 0.33 -0.09
H -0.58 0.30 -2.30
H -2.06 0.70 -1.38
H -0.69 1.84 -1.45
H 1.25 -1.65 0.35
H 2.50 -0.47 0.92

Transition state (Å), 118 kJ/mol above it:
C -0.99 0.80 -1.46
C -0.65 0.11 -0.20
N -1.20 -0.51 0.69
C -0.44 -0.45 2.30
O 0.75 -0.59 2.23
C 1.55 -0.61 0.56
O 1.01 0.33 -0.11
H -0.52 0.29 -2.30
H -2.07 0.80 -1.59
H -0.62 1.82 -1.43
H 1.24 -1.64 0.38
H 2.55 -0.43 0.94

Product (Å), at -162 kJ/mol:
C -1.24 0.72 -1.65
C -1.26 -0.24 -0.55
N -1.28 -1.00 0.32
C -0.47 -0.44 3.59
O 0.57 -0.52 3.16
C 1.99 -0.38 0.23
O 1.71 0.41 -0.64
H -0.70 0.29 -2.49
H -2.25 0.96 -1.94
H -0.72 1.61 -1.33
H 1.27 -1.14 0.56
H 2.97 -0.35 0.73

Bond lengths, start to saddle to product (Å; atoms in order): C2–O7 1.35, 1.68, 3.04; N3–C4 1.40, 1.78, 3.42; O5–C6 1.43, 1.85, 3.26